Isomers by computed energy, kcal/mol (gas phase, electronic energies; best shapes found)

CC(C)(CO)/N=N/CS  0.0
CS/N=N\C(C)(C)CO  7.2 ± 0.6
CC(C)(CO)NN1CS1  21.5 ± 0.6
CC(C)(CO)/N=[NH+]/C[S-]  22.3 ± 0.6

---

O=C(CO)C(F)=S  0.0
O=CC(O)C(F)=S  0.6 ± 0.5
OC1(C(F)=S)CO1  15.9 ± 0.5
F[C@@]1(S)O[C@@]12CO2  42.5 ± 0.5
C=[O+]/C(O)=C(/F)[S-]  46.5 ± 2.1
OC12CO[S+]1[C-]2F  63.2 ± 0.5